Calculated reactions (electronic energies, gas phase; relative to separate molecules; machine-learned potential)

CC(=O)C(F)=S.CC(C#N)CO

| product | barrier (kcal/mol) |
|---|---|
| CC(=C=NC(C)(O)C(F)=S)CO | 35 ± 1 |
| C[C@@H](C#N)CO[C@@](C)(O)C(F)=S | 35 ± 1 |
| CC(=O)C(F)SN=C=C(C)CO | 38 ± 1 |
| C/C(O)=C(\F)S[C@@H](O)[C@@H](C)C#N | 50 ± 2 |

CN1C=CN1.OCC12CC1=N2

| product | barrier (kcal/mol) |
|---|---|
| CN1N[C@@H]2[C@H]1[C@@]21CC(CO)=N1 | 3 ± 1 |
| CN1C[C@@H](OC[C@@]23CC2=N3)N1 | 39 ± 1 |

BrC1C=CS1.FC1=CN=[PH]=C1F

| product | barrier (kcal/mol) |
|---|---|
| FC1=C(F)[C@@H]([C@@H]2C[C@@H](Br)S2)N=P1 | 14 ± 1 |
| FC1=C(F)[C@@H]([C@H]2CS[C@@H]2Br)N=P1 | 17 ± 1 |
| FC1=C(F)[C@@H]([C@@H]2C=C(Br)S2)NP1 | 35 ± 1 |
| FC1=C(F)PN(C2C=C(Br)S2)C1 | 45 ± 1 |

C=NC(CS)N=O

| product | barrier (kcal/mol) |
|---|---|
| C#N.O/N=C/CS | 38 ± 1 |
| C/N=C/N=O.C=S | 44 ± 1 |
| SCC1=NCON1 | 45 ± 1 |

CC#COP.NC1C=C1CO

| product | barrier (kcal/mol) |
|---|---|
| C=C=C(OP)[C@@H]1[C@H](N)[C@H]1CO | 22 ± 1 |
| C=C=C(OP)[C@@H]1[C@@H](N)[C@H]1CO | 22 ± 1 |

C[C@]1(Cl)C(=O)[C@@]1(C)N=O

| product | barrier (kcal/mol) |
|---|---|
| C=C(Cl)C(=O)/C(C)=N/O | 39 ± 1 |

C/N=N/C(C)(C)CS

| product | barrier (kcal/mol) |
|---|---|
| C/[NH+]=N/C(C)(C)C[S-] | 24 ± 1 |
| C/N=[NH+]/C(C)(C)C[S-] | 33 ± 1 |
| C[N-]NC(C)(C)C=[SH+] | 60 ± 1 |
| CC1(C)CS1.CN=N | 63 ± 1 |
| C/N=N\S.C=C(C)C | 66 ± 1 |
| C=NNC(C)(C)CS | 68 ± 1 |

CC/C=N\SC(C)C(C)=S

| product | barrier (kcal/mol) |
|---|---|
| C=C1SN(CCC)SC1C | 51 ± 1 |
| C=CC(C)=S.CCCN=S | 55 ± 1 |
| CC/C=N\S/C(C)=C(/C)S | 58 ± 1 |
| C=C(S)C(C)S/N=C\CC | 60 ± 1 |

N#COC(=O)C(=N)O

| product | barrier (kcal/mol) |
|---|---|
| N#C/[NH+]=C(/O)C(=O)[O-] | 30 ± 1 |
| N#COC(=O)C(N)=O | 40 ± 1 |
| N#COC1(O)NC1=O | 54 ± 1 |
| N=C1N=C(O)C(=O)O1 | 54 ± 1 |
| N#COC(=O)C#N.O | 71 ± 1 |

CC(C)[C@@H]1N[C@@]12NO2

| product | barrier (kcal/mol) |
|---|---|
| CC(C)C=N.N=C=O | 23 ± 2 |
| CC(C)C1N/C1=[NH+]/[O-] | 42 ± 1 |
| CC(C)C1N=C1NO | 61 ± 1 |

N=C(ON)[C@@]1(O)O[C@H]1O

| product | barrier (kcal/mol) |
|---|---|
| N=C(ON)C(O)(O)C=O | 22 ± 1 |
| NO/C(N)=C(\O)OC=O | 33 ± 1 |
| N=C(ON)C(=O)C(O)O | 39 ± 1 |
| N=C(ON)C(=O)C(=O)O.[H][H] | 56 ± 1 |

N[C@@H](S)/C(=C/P)[C@H](O)CS

| product | barrier (kcal/mol) |
|---|---|
| [NH3+][C@@H]([S-])/C(=C/P)[C@H](O)CS | 26 ± 1 |
| NC(S)/C(C=P)=C/CS.O | 45 ± 1 |
| N[C@@H](S)[C@]1(CP)SC[C@H]1O | 54 ± 2 |
| NC(S)C(/C=C/S)=C/P.O | 71 ± 1 |
| O[C@H](CS)[C@]1(CP)N[C@H]1S | 74 ± 1 |
| CS.NC(S)/C(C=P)=C/O | 75 ± 1 |